Computed reactions, easiest found (gas phase, no zero-point energy; relative to separate molecules; products apart, ions in contact; closed-shell steps only; machine-learned potential)

Reactant: CC(=O)S.CSC1CC1=N
Product: CSC1C/C1=N\C(C)=O.S
Reaction energy: -0.8 ± 0.7 kcal/mol
Barrier: 26.0 ± 0.7 kcal/mol

Reactant: CC(=O)S.CSC1CC1=N
Product: CC(O)=S.CSC1CC1=N
Reaction energy: 1.9 ± 0.7 kcal/mol
Barrier: 28.2 ± 0.7 kcal/mol

Reactant: CC(=O)S.CSC1CC1=N
Product: C=C(S)O[C@]1(N)C[C@H]1SC
Reaction energy: -5.2 ± 0.7 kcal/mol
Barrier: 31.7 ± 0.7 kcal/mol

Reactant: CC(=O)S.CSC1CC1=N
Product: CSC1=C(NC(C)(O)S)C1
Reaction energy: 7.4 ± 0.7 kcal/mol
Barrier: 48.2 ± 0.7 kcal/mol


Reactant: COCN(C)OCCN
Product: C=NCOC.NCCO
Reaction energy: -17.8 ± 0.6 kcal/mol
Barrier: 59.1 ± 0.6 kcal/mol

Reactant: COCN(C)OCCN
Product: C/N=C/OC.NCCO
Reaction energy: -31.0 ± 0.6 kcal/mol
Barrier: 60.5 ± 0.6 kcal/mol

Reactant: COCN(C)OCCN
Product: C=CON(C)COC.N
Reaction energy: 14.2 ± 0.6 kcal/mol
Barrier: 74.5 ± 0.6 kcal/mol

Reactant: COCN(C)OCCN
Product: C=N.COCN(C)OC
Reaction energy: 24.2 ± 0.6 kcal/mol
Barrier: 84.1 ± 0.7 kcal/mol


Reactant: C=NCP(C)C.COC=C=C=O
Product: COCC(=C=O)C/N=C/P(C)C
Reaction energy: -26.2 ± 0.8 kcal/mol
Barrier: 32.8 ± 0.8 kcal/mol

Reactant: C=NCP(C)C.COC=C=C=O
Product: CO/C=C/C(=O)C/N=C/P(C)C
Reaction energy: -36.0 ± 0.8 kcal/mol
Barrier: 38.5 ± 0.9 kcal/mol


Reactant: C/N=N/CS.S=CC1=CC1
Product: C/[N+](=N/CS)C1C/C1=C\[S-]
Reaction energy: 2.4 ± 2.1 kcal/mol
Barrier: 14.4 ± 0.7 kcal/mol

Reactant: C/N=N/CS.S=CC1=CC1
Product: CN(/N=C/S)C1(C=S)CC1
Reaction energy: -46.4 ± 0.7 kcal/mol
Barrier: 20.6 ± 0.8 kcal/mol

Reactant: C/N=N/CS.S=CC1=CC1
Product: C/[NH+]=N/CSC1C/C1=C\[S-]
Reaction energy: -6.1 ± 0.7 kcal/mol
Barrier: 23.8 ± 0.7 kcal/mol

Reactant: C/N=N/CS.S=CC1=CC1
Product: C/N=N/CSC(S)C1=CC1
Reaction energy: -19.0 ± 0.7 kcal/mol
Barrier: 25.4 ± 0.7 kcal/mol

Reactant: C/N=N/CS.S=CC1=CC1
Product: C=NN(CS)C1(C=S)CC1
Reaction energy: -45.9 ± 0.7 kcal/mol
Barrier: 25.7 ± 0.8 kcal/mol

Reactant: C/N=N/CS.S=CC1=CC1
Product: C/N=N/CSSC=C1CC1
Reaction energy: -41.3 ± 0.7 kcal/mol
Barrier: 33.5 ± 0.8 kcal/mol


Reactant: CC(C)/C(S)=C\O
Product: CC(C)C(=S)CO
Reaction energy: 1.6 ± 0.5 kcal/mol
Barrier: 55.8 ± 0.5 kcal/mol

Reactant: CC(C)/C(S)=C\O
Product: CC(C)C(S)C=O
Reaction energy: -7.0 ± 0.5 kcal/mol
Barrier: 63.2 ± 0.5 kcal/mol

Reactant: CC(C)/C(S)=C\O
Product: C.C/C=C(\S)C=O
Reaction energy: 5.5 ± 0.5 kcal/mol
Barrier: 63.8 ± 0.5 kcal/mol

Reactant: CC(C)/C(S)=C\O
Product: C.C/C=C(/S)C=O
Reaction energy: 9.8 ± 0.5 kcal/mol
Barrier: 66.8 ± 0.5 kcal/mol

Reactant: CC(C)/C(S)=C\O
Product: CC(C)=C=CO.S
Reaction energy: 33.4 ± 0.5 kcal/mol
Barrier: 89.7 ± 0.5 kcal/mol


Reactant: C[CH+]CCl
Product: CC[CH+]Cl
Reaction energy: -5.4 ± 0.3 kcal/mol
Barrier: 3.2 ± 0.3 kcal/mol

Reactant: C[CH+]CCl
Product: CC1C[Cl+]1
Reaction energy: -10.4 ± 0.3 kcal/mol
Barrier: 4.6 ± 0.3 kcal/mol

Reactant: C[CH+]CCl
Product: C=C[CH2+].Cl
Reaction energy: 5.0 ± 0.3 kcal/mol
Barrier: 21.0 ± 0.3 kcal/mol